Partners for C/C=C/CCl: lowest calculated barriers found (gas phase, electronic energies; reactants and products apart; closed-shell steps only)

| partner | products | barrier (kcal/mol) | reaction energy (kcal/mol) |
|---|---|---|---|
| ozone | C[C@H]1OOO[C@@H]1CCl | 3.7 ± 1.4 | -59.0 ± 1.6 |
| vinyl alcohol | CC(CC=O)CCCl | 27.8 ± 0.6 | -31.1 ± 0.6 |
| methanethiol | CCC(CCl)SC | 45.2 ± 0.5 | -23.1 ± 0.5 |
| hydroxylamine | CC(CCCl)NO | 45.6 ± 0.5 | -21.8 ± 0.5 |
| hydrogen sulfide | CCC(S)CCl | 50.1 ± 0.4 | -20.7 ± 0.4 |
| ethanol | CCOC(C)CCCl | 50.3 ± 0.6 | -18.2 ± 0.6 |
| boron trifluoride | C/C=C(/CCl)B(F)F.F | 53.5 ± 0.6 | 30.1 ± 0.6 |